Calculated relative energies of isomers, kcal/mol (gas phase, no zero-point energy; best shapes found; from a machine-learned potential, ±0.6 kcal/mol)

isomer,energy
C=C/C(C)=N/C=N/O,0
C=C/C(C)=N/C=[NH+]\[O-],8
C=C/C(C)=N/CN=O,18
C/C=C(C)\N=C\N=O,19
C=CC(C)(N=C)N=O,25
C=C=C(C)NCN=O,36

---

isomer,energy
O=C(O)CCSSCCl,0
O=C(O)CCSCSCl,8
OC(O)=CCSSCCl,23